Easiest reactions found, calculated (gas phase, electronic energies; reactants and products apart; machine-learned potential, ±0.6 kcal/mol)

CC#CC(O)=S.S=CBr
→ CC1=C=C(O)SSC1Br: barrier 17.7 kcal/mol, energy change -15.4 kcal/mol  ([4+2] cycloaddition)
→ CC#CC(=O)SSCBr: barrier 19.6 kcal/mol, energy change -27.8 kcal/mol  (addition)
→ C=C=C(C(O)=S)C(S)Br: barrier 23.4 kcal/mol, energy change -22.1 kcal/mol  (addition)

C=NCC(=C\C)/C(N)=N\C
→ C=NC/C(=C\C)C(=N)NC: barrier 44.5 kcal/mol, energy change -3.9 kcal/mol  ([1,3] hydrogen shift)

C[C@@H]1[C@@H]2C[C@H]1N[C@@H]2F
→ C[C@@H]1[C@H]2C=N[C@@H]1C2.F: barrier 43.7 kcal/mol, energy change 18.3 kcal/mol  (loss of hydrogen fluoride)
→ C[C@H]1[C@@H](C)C=N[C@@H]1F: barrier 92.8 kcal/mol, energy change -19.6 kcal/mol
→ CC[C@@H]1CC=N[C@@H]1F: barrier 93.0 kcal/mol, energy change -19.1 kcal/mol